Addition: 6 computed examples (electronic energies, gas phase; relative to separate molecules; closed-shell steps only)

barrier, reaction energy in kcal/mol
C1=C(C2CCC2)CC1.[SiH4]>>[SiH3][C@H]1CC[C@@H]1C1CCC1  47.8 ± 0.6  -31.4 ± 0.6
Br.Nc1ccc(C2=CCC2)cc1>>NC1=C[C@H](Br)[C@@H](C2=CCC2)C=C1  31.8 ± 0.9  15.1 ± 0.9
C1=C(c2cccs2)CC1.C=CO>>O=CCC1(c2cccs2)CCC1  28.2 ± 0.8  -31.2 ± 0.8
C=COC.CC(=O)CC1=CCC1>>CO[C@H](C)[C@H]1CC=C1CC(C)=O  40.9 ± 0.5  -26.4 ± 0.5
C1=C(C2CC2)CC1.O=[O+][O-]>>OOOC1CC=C1C1CC1  22.4 ± 2.0  -46.5 ± 0.4
C1=C(c2ccccc2)CC1.S>>SC1CC=CC=C1C1=CCC1  57.5 ± 0.8  10.6 ± 0.8